[1,5] hydrogen shift: 12 computed examples (gas phase, electronic energies; closed-shell steps only; from a machine-learned potential)

reaction energy, barrier in kJ/mol
C/N=C\C#CCO>>C=NC=C=CCO  3 ± 2  184 ± 2
CC=C=C(F)C1=C(C)CCO1>>C=C1CCO/C1=C(F)/C=C\C  -53 ± 3  128 ± 3
C=C=C/C(O)=C(\C)F>>C=C/C=C(/O)C(=C)F  -48 ± 2  149 ± 2
C=C=C/C(O)=C(\C)F>>C#C/C=C(/O)C(C)F  -7 ± 2  229 ± 2
BC1=CC(B)OC=C1Cl>>BC1=CC(B)=C(Cl)CO1  -47 ± 3  162 ± 3
C=C(C)OB1CC=CC1>>CC(C)=[O+][B-]1=CC=CC1  161 ± 9  216 ± 3
C=C1C=NCC(S)O1>>CC1=CN=CC(S)O1  -18 ± 2  266 ± 2
CC(F)=C=C1C=NCNC1N>>C/C(F)=C/C1=CN=CNC1N  -133 ± 3  276 ± 3
CC1(C)C=NC(Cl)=CC1Cl>>CC1(C)CN=C(Cl)C=C1Cl  -20 ± 3  176 ± 3
C=C=C=C(C)C#CN=O>>C=C(C#CC)C#CN=O  -33 ± 3  263 ± 3
CC#CC(=O)[SiH2]C>>C=C=C=C(O)[SiH2]C  51 ± 2  256 ± 2
[BH3-][N+]#CC#CC>>[BH3-][NH+]=C=C=C=C  131 ± 2  399 ± 2